Computed barriers and reaction energies (gas phase, electronic energies; products in contact; from a machine-learned potential, ±0.02 eV)

CS/C([O-])=C/[CH2:1][C:2]#N>>CSC(=O)C=[CH2:1].N#[C-:2]
broken C1–C2
energy change 0.86 eV   barrier 1.15 eV

CS/C([O-])=[CH:1]/[CH2:2]C#N>>CSC(=O)[CH2:1][CH-:2]C#N
broken C2–H3; formed C1–H3
energy change 0.67 eV   barrier 2.27 eV

N#CC/C=C(\[O-])[S:2][CH3:1]>>N#CC/C=C(\[O-])[SH+:2][CH2-:1]
broken C1–H3; formed S2–H3
energy change 2.25 eV   barrier 3.59 eV

CS/C([O-])=[CH:1]/C[C:2]#[N:3]>>CS/C([O-])=[C:1]1/C[C:2]1=[NH:3]
broken C1–H4; formed C1–C2, N3–H4
energy change 1.64 eV   barrier 5.05 eV